Isomers, calculated energies in kJ/mol (gas phase, no zero-point energy; best shapes found; ±2 kJ/mol)

| isomer | energy |
|---|---|
| COC=C=C(N)C[SiH2]O | 0 |
| C#CC(N)(C[SiH2]O)OC | 14 |
| COC12C[SiH2]OC[C-]1[NH2+]2 | 162 |
| COC1(C[SiH2]O)[C-]=C[NH2+]1 | 242 |

| isomer | energy |
|---|---|
| C=C(C(C)C=O)P(C)O | 0 |
| C=C1C(C)COCP1O | 15 |
| C=C(P=O)C(C)COC | 70 |
| C=CC(C)COCP=O | 108 |

| isomer | energy |
|---|---|
| CSC(NC(C)C)C(=O)Cl | 0 |
| CS/C(NC(C)C)=C(\O)Cl | 63 |
| CS[C@H]1N(C(C)C)[C@]1(O)Cl | 105 |

| isomer | energy |
|---|---|
| CC[C@]12CS[C@H](CO1)[C@H]2OC | 0 |
| C/C=C1/CS[C@H](CO)[C@H]1OC | 31 |
| C/C=C(CS)\C(=C\CO)OC | 106 |

| isomer | energy |
|---|---|
| C=C(NCO)C(=O)S | 0 |
| C=C(NCO)C(O)=S | 25 |
| C[C@]12NCO[C@@]1(O)S2 | 29 |
| C=C1NCOC1(O)S | 43 |

| isomer | energy |
|---|---|
| CP(C)CC=N | 0 |
| CC1CNP1C | 13 |
| C/N=C/P(C)C | 30 |
| C=NCP(C)C | 38 |
| CP(C)C1CN1 | 74 |
| C=[NH+][CH-]P(C)C | 142 |
| CP(C)C1[CH-][NH2+]1 | 289 |
| C[PH]1(C)C2NC21 | 323 |